Isomers by computed energy, kJ/mol (electronic energies, gas phase; best shapes found; machine-learned potential)

O=C/C=N\O < O=CCN=O < OC=C=NO < [O-]C=C=[NH+]O
0, 69 ± 1, 108 ± 1, 148 ± 1

CC#CC#CC(F)C(N)=O < CC#CC=C=C(F)C(N)=O < CC#CC#CC(O)(F)C=N < CC#CC#C[C@]1(F)O[C@H]1N
0, 14 ± 3, 79 ± 3, 133 ± 3

C/C=C/C=C(/F)C#N < C[C@H]1C=C[C@@]1(F)C#N < CC1C=CC(F)=C=N1 < CC1=CC1C(F)=C=N
0, 48 ± 2, 210 ± 3, 267 ± 2

C/C=C/C(=S)CBr < C/C=C\C(=S)CBr < CC1C=C(CBr)S1
0, 15 ± 2, 19 ± 2

C=C1[C@@H](C)ON[C@H]1CC < C=C(/C=C/C)C(C)ON < C=C1[C-](C)O[NH2+]C1CC
0, 47 ± 3, 270 ± 3

CC1=CN=C2C[C@H](C)[C@@H]12 < C=C(/C=C/C)NC#CC < CC#CN=C1CC(C)C1 < CC#CNC1=CC(C)C1
0, 91 ± 3, 98 ± 3, 132 ± 3